Calculated reaction energies (gas phase, electronic energies; reactants and products apart; closed-shell steps only; machine-learned potential, ±0.7 kcal/mol)

reactant: C=N[C@H](C)[C@H]1CCN1
product: C/C=N/C.C1=CNC1
reaction energy: 29 kcal/mol

reactant: C=N[C@H](C)[C@H]1CCN1
product: C=C.C=NC(C)C=N
reaction energy: 14 kcal/mol

reactant: C=N[C@H](C)[C@H]1CCN1
product: C=CC(C)N=C.C=N
reaction energy: 17 kcal/mol

reactant: CC(/C=C\N)N(C)OC(=O)O
product: C[C@H]1[C@@H](C=N)N1C.O=C(O)O
reaction energy: -9 kcal/mol

reactant: CC(/C=C\N)N(C)OC(=O)O
product: C/N=C(C)\C=C/N.O=C(O)O
reaction energy: -25 kcal/mol

reactant: CC(/C=C\N)N(C)OC(=O)O
product: C/C=C/C=N.CNOC(=O)O
reaction energy: 18 kcal/mol

reactant: CC(/C=C\N)N(C)OC(=O)O
product: CC(/C=C\N)N(C)O.O=C=O
reaction energy: -2 kcal/mol

reactant: CC(/C=C\N)N(C)OC(=O)O
product: C[C@H]1[C@H](C=N)N1C.O=C(O)O
reaction energy: -7 kcal/mol

reactant: CC(/C=C\N)N(C)OC(=O)O
product: C.CN(/C=C\C=N)OC(=O)O
reaction energy: 21 kcal/mol

reactant: CNCOSN.SC1=NCNO1
product: NSOCNCC1(S)NCNO1
reaction energy: -14 kcal/mol

reactant: C=CC(C)BC.N#CC=O
product: CBOC(C#N)C/C=C/C
reaction energy: -59 kcal/mol

reactant: C=CC(C)BC.N#CC=O
product: C=CC(C)B(C)/N=C\C=O
reaction energy: -45 kcal/mol

reactant: C=CC(C)BC.N#CC=O
product: CB/C(C)=C/CC(O)C#N
reaction energy: -28 kcal/mol

reactant: C=CC(C)BC.N#CC=O
product: CBC(C)CCC(=O)C#N
reaction energy: -31 kcal/mol

reactant: C=CC(C)BC.N#CC=O
product: CB[C@H](C)[C@@H]1COC=C=N1
reaction energy: 27 kcal/mol